Calculated relative energies of isomers, kcal/mol (gas phase, no zero-point energy; best shapes found; ±0.6 kcal/mol)

| isomer | energy |
|---|---|
| CC(C)(CO)C(=O)CN | 0.0 |
| CC1(C)COC1(O)CN | 10.3 |
| CC(C)(CO)/C(O)=C\N | 12.6 |

| isomer | energy |
|---|---|
| CC(C)CC(=O)F | 0.0 |
| C[C@@H]1CO[C@H](F)C1 | 13.8 |
| C=C(C)CC(O)F | 21.4 |
| CC(C=O)CCF | 21.7 |
| CC(/C=C\F)CO | 33.7 |
| CC(/C=C/F)CO | 34.1 |
| C=COCC(C)F | 36.3 |

| isomer | energy |
|---|---|
| CS[C@@](C)(N)[C@@H](C)C(C)=O | 0.0 |
| CS[C@@]1(C)N[C@](C)(O)[C@@H]1C | 12.0 |
| [CH2-][SH+]C(C)(N)C(C)C(C)=O | 54.2 |

| isomer | energy |
|---|---|
| C[C@@H]1C[C@H](C)[C@H](N)N1C | 0.0 |
| C[C@@H]1C[C@](C)(N)CN1C | 1.5 |
| C=NC(C)CC(C)(C)N | 12.1 |
| C=CCC(C)(N)CNC | 18.5 |

| isomer | energy |
|---|---|
| CNC(F)N(C)C(=O)O | 0.0 |
| CNC(F)NCC(=O)O | 6.7 |
| CN1C(F)NCC1(O)O | 12.2 |
| CNC(O)(O)C/N=C/F | 24.1 |

| isomer | energy |
|---|---|
| C/C=C(/Cl)SC | 0.0 |
| C=C(CCl)SC | 0.5 |
| C=CC(Cl)SC | 3.2 |
| CSC1(Cl)CC1 | 8.5 |

| isomer | energy |
|---|---|
| C#CC1=C(C)CC(C)(C)C1 | 0.0 |
| C=C=C1CC(C)(C)CC1=C | 3.4 |
| C#C[C@@]12C[C@@H]1CC(C)(C)C2 | 14.7 |

| isomer | energy |
|---|---|
| C=C1C[C@@H](C(=S)Br)C[C@H]1C | 0.0 |
| C[C@@H]1[C@H]2[C@H](Br)C(=S)C[C@]21C | 2.1 |
| C[C@@H]1[C@H]2[C@H](C(=S)Br)C[C@]21C | 26.0 |

| isomer | energy |
|---|---|
| CN[C@H](O)C[C@@H](N)F | 0.0 |
| C[C@H](O)NC[C@@H](N)F | 1.0 |
| C[C@@H](C[C@@H](N)F)NO | 30.0 |
| C[C@@H]([CH-][C@@H]([NH3+])F)NO | 102.3 |

| isomer | energy |
|---|---|
| N/C=C(/C=O)C(F)=S | 0.0 |
| O=C1NCC1C(F)=S | 8.2 |
| NCC(=C=O)C(F)=S | 14.7 |
| O=C1NC/C1=C(/F)S | 21.0 |
| OC1=C(C(F)=S)CN1 | 25.0 |